Calculated reactions (gas phase, no zero-point energy; products apart; ±2 kJ/mol)

reactant: C(C[N:2]=[CH2:1])SC[NH2:3]
product: C1C[NH:2][CH2:1][NH:3]CS1
bonds: broken N3-H4; formed C1-N3, N2-H4
barrier: 205 kJ/mol
reaction energy: -43 kJ/mol

reactant: C=NCC[S:1][CH2:2][NH2:3]
product: C=NCC[SH:1].[CH2:2]=[NH:3]
bonds: broken S1-C2, N3-H4; formed S1-H4
barrier: 218 kJ/mol
reaction energy: 89 kJ/mol

reactant: C=NC[CH2:1][S:2][CH2:3]N
product: C=NC[CH:1]=[S:2].N[CH3:3]
bonds: broken C1-H4, S2-C3; formed C3-H4
barrier: 239 kJ/mol
reaction energy: 104 kJ/mol

reactant: C=NC[CH2:1][S:2]C[NH2:3]
product: C=NC[CH2:1][NH2+:3]C[S-:2]
bonds: broken C1-S2; formed C1-N3
barrier: 296 kJ/mol
reaction energy: 100 kJ/mol

reactant: C=N[CH2:1][CH2:2][S:3]CN
product: C=N[CH:1]=[CH2:2].NC[SH:3]
bonds: broken C1-H4, C2-S3; formed S3-H4
barrier: 311 kJ/mol
reaction energy: 84 kJ/mol